Calculated reactions, lowest barriers found (electronic energies, gas phase; products apart)

From CS[C@@H](C)[Si@@H](SN)C(C)C
→ CS[C@@H](C)[Si@](N)(S)C(C)C: reaction energy -174 ± 3 kJ/mol   barrier 221 ± 9 kJ/mol
→ CS[C@@H](C)[Si@@H](N)SC(C)C: reaction energy -133 ± 3 kJ/mol   barrier 259 ± 9 kJ/mol
→ CC[Si](SC)(SN)C(C)C: reaction energy -107 ± 3 kJ/mol   barrier 271 ± 3 kJ/mol
→ C=C[SiH](SN)C(C)C.CS: reaction energy 100 ± 3 kJ/mol   barrier 300 ± 9 kJ/mol  (loss of methanethiol)
→ CC(C)=[SiH]SN.CCSC: reaction energy 209 ± 3 kJ/mol   barrier 402 ± 3 kJ/mol